Lowest calculated barriers found (gas phase, electronic energies; products apart, ions in contact; closed-shell steps only; from a machine-learned potential)

{
 "reactant": "C=COC(/C=C\\C#N)C(=C)C",
 "reactions_kcal_mol": [
  {
   "product": "C=C(C)/C=C/C(C#N)CC=O",
   "barrier": 28.4,
   "reaction_energy": -19.3,
   "error": 0.8,
   "type": "[3,3] sigmatropic shift"
  }
 ]
}
{
 "reactant": "C=COC(/C=C/[SiH3])C1CCC1",
 "reactions_kcal_mol": [
  {
   "product": "O=CCC([SiH3])/C=C\\C1CCC1",
   "barrier": 36.8,
   "reaction_energy": -14.2,
   "error": 0.8,
   "type": "[3,3] sigmatropic shift"
  },
  {
   "product": "C=C=O.[SiH3]C/C=C/C1CCC1",
   "barrier": 48.4,
   "reaction_energy": 5.0,
   "error": 0.8,
   "type": "loss of ketene"
  },
  {
   "product": "[SiH3]C1C=C(C2CCC2)OCC1",
   "barrier": 65.7,
   "reaction_energy": -23.5,
   "error": 0.8
  },
  {
   "product": "[SiH3]/C=C/[C@@H]1OCC[C@H]2C[C@@H]1C2",
   "barrier": 112.3,
   "reaction_energy": -15.4,
   "error": 0.8
  }
 ]
}
{
 "reactant": "CC1=CC(=O)CCNC1C",
 "reactions_kcal_mol": [
  {
   "product": "C/C=C(\\C)CC(=O)CC=N",
   "barrier": 64.7,
   "reaction_energy": 8.6,
   "error": 0.7
  },
  {
   "product": "C=C1C=C(O)CCNC1C",
   "barrier": 83.9,
   "reaction_energy": 10.7,
   "error": 0.8,
   "type": "[1,5] hydrogen shift"
  }
 ]
}
{
 "reactant": "ON1NC(S)/C1=C\\F",
 "reactions_kcal_mol": [
  {
   "product": "NN(O)/C(C=S)=C/F",
   "barrier": 33.3,
   "reaction_energy": -13.7,
   "error": 0.6
  },
  {
   "product": "ON1N[C@@H]2S[C@@]21CF",
   "barrier": 47.7,
   "reaction_energy": -4.0,
   "error": 0.6
  }
 ]
}
{
 "reactant": "C=COC/C=C/C(C)(C)C",
 "reactions_kcal_mol": [
  {
   "product": "C=CC(CC=O)C(C)(C)C",
   "barrier": 32.7,
   "reaction_energy": -13.9,
   "error": 0.5,
   "type": "[3,3] sigmatropic shift"
  },
  {
   "product": "C=C=CC(C)(C)C.CC=O",
   "barrier": 62.1,
   "reaction_energy": 16.6,
   "error": 0.4,
   "type": "loss of acetaldehyde"
  },
  {
   "product": "C=C.CC(C)(C)/C=C/C=O",
   "barrier": 101.0,
   "reaction_energy": 5.1,
   "error": 0.5,
   "type": "loss of ethylene"
  }
 ]
}
{
 "reactant": "FC1C[CH+]CC1",
 "reactions_kcal_mol": [
  {
   "product": "C1=CCC[CH+]1.F",
   "barrier": 24.3,
   "reaction_energy": -20.2,
   "error": 0.4,
   "type": "loss of hydrogen fluoride"
  }
 ]
}